Computed reactions and their energies (electronic energies, gas phase; relative to separate molecules; products apart, ions in contact; machine-learned potential)

CNBr.N[C@H]1O[C@@H]1F

| product | reaction energy (kJ/mol) |
|---|---|
| CN(Br)[C@H](N)[C@H](O)F | -151 ± 2 |

---

C/C=C/SNC

| product | reaction energy (kJ/mol) |
|---|---|
| C=N.CCC=S | 48 ± 2 |

---

C=C(C)/N=N/C(C)(C)S

| product | reaction energy (kJ/mol) |
|---|---|
| C=C(C)NN1SC1(C)C | 61 ± 3 |
| C=C(C)[N+]#N.CC(C)[S-] | 189 ± 9 |
| C=C(C)N=N.CC(C)=S | 100 ± 3 |
| CC(C)=NN1CC1(C)S | 47 ± 3 |

---

C/N=C1/CN2NN12.FC1C=CNO1

| product | reaction energy (kJ/mol) |
|---|---|
| C=N[C@]1([C@H]2CNO[C@@H]2F)CN2NN21 | -88 ± 4 |
| CN([C@H]1C=C(F)ON1)[C@H]1CN2NN12 | -31 ± 4 |